Calculated reaction path (electronic energies, gas phase; from a machine-learned potential, ±0.6 kcal/mol)

NCCBr.[F-] → NCCF.[Br-] (substitution at carbon)

11
reactant, positions in Å
C 0.1 -0.6 -0.8
Br 0.6 -0.4 -2.7
C -0.2 0.8 -0.2
N -0.6 0.6 1.2
H -0.8 -1.2 -0.9
H 0.9 -1.1 -0.3
H 0.6 1.4 -0.2
H -1.0 1.3 -0.7
H 0.2 -0.0 1.6
H -1.4 0.0 1.3
F 1.4 -1.1 1.7

11
transition state, 8.9 kcal/mol above the reactant
C 0.5 -0.6 -0.5
Br 0.0 -0.5 -2.8
C -0.1 0.7 -0.0
N -1.0 0.6 1.1
H -0.2 -1.5 -0.4
H 1.5 -0.7 -0.7
H 0.8 1.3 0.4
H -0.5 1.3 -0.8
H -0.5 -0.1 1.7
H -1.8 0.1 0.7
F 1.0 -1.1 1.4

11
product, -26.2 kcal/mol relative to the reactant
C 0.9 -0.7 0.1
Br -1.7 -0.6 -2.6
C 0.3 0.7 0.2
N -1.1 0.7 0.6
H 0.2 -1.3 -0.6
H 1.9 -0.7 -0.3
H 0.9 1.3 0.9
H 0.3 1.1 -0.8
H -1.2 0.1 1.4
H -1.7 0.4 -0.2
F 0.9 -1.3 1.4

Changing bonds at start, saddle and product (Å; atoms numbered as listed): C1–Br2 1.98, 2.31, 3.68; C1–F11 2.88, 2.07, 1.41


CCC(=O)/C(Cl)=N/OC → CCC(=O)N([C]Cl)OC ([1,2] shift of a group)

17
reactant, positions in Å
C 0.5 1.2 2.8
C 0.1 0.5 1.4
C 1.3 0.4 0.5
O 2.4 0.7 0.8
C 1.0 -0.2 -0.9
Cl 2.3 -0.4 -1.9
N -0.2 -0.5 -1.1
O -0.4 -1.0 -2.4
C -1.7 -1.3 -2.6
H 1.3 0.6 3.3
H 0.9 2.2 2.6
H -0.3 1.3 3.4
H -0.6 1.1 0.9
H -0.3 -0.5 1.6
H -2.1 -2.0 -1.9
H -2.3 -0.4 -2.5
H -1.8 -1.7 -3.6

17
transition state, 58.1 kcal/mol above the reactant
C 0.6 0.9 2.5
C -0.3 0.4 1.4
C 0.5 0.4 0.1
O 1.0 1.3 -0.5
C 1.2 -1.3 -0.1
Cl 2.5 -1.9 -1.0
N 0.1 -0.9 -0.8
O 0.1 -1.0 -2.1
C -1.2 -0.6 -2.6
H 1.4 0.2 2.7
H 1.0 1.9 2.3
H -0.0 1.0 3.5
H -1.2 1.1 1.3
H -0.7 -0.6 1.6
H -2.0 -1.2 -2.1
H -1.3 0.5 -2.3
H -1.2 -0.7 -3.7

17
product, 35.6 kcal/mol relative to the reactant
C 0.7 0.8 2.4
C -0.6 0.6 1.6
C -0.4 0.7 0.1
O -0.6 1.6 -0.6
C 0.4 -1.6 0.2
Cl 1.1 -2.9 -0.7
N 0.2 -0.5 -0.5
O 0.7 -0.3 -1.8
C -0.3 -0.6 -2.7
H 1.4 0.0 2.2
H 1.1 1.8 2.1
H 0.5 0.9 3.4
H -1.3 1.4 1.8
H -1.0 -0.4 1.9
H -0.7 -1.6 -2.7
H -1.2 0.1 -2.6
H 0.1 -0.4 -3.7

Bond lengths, start to saddle to product (Å; atoms in order): C3–C5 1.50, 1.85, 2.41; C3–N7 2.39, 1.66, 1.46


C/C=C/CC(C)=C=CN → CC[C@H]1C[C@@]1(C)C#CN

22
reactant, positions in Å
C -3.1 -1.7 1.2
C -2.2 -1.1 0.2
C -0.9 -1.4 0.1
C 0.1 -0.8 -0.9
C 1.1 0.1 -0.2
C 2.1 -0.7 0.7
C 1.2 1.4 -0.3
C 1.2 2.7 -0.4
N 2.0 3.4 -1.3
H -3.9 -2.3 0.7
H -3.6 -1.0 1.8
H -2.6 -2.4 1.8
H -2.6 -0.4 -0.5
H -0.5 -2.1 0.8
H 0.5 -1.5 -1.5
H -0.5 -0.1 -1.6
H 1.6 -1.2 1.5
H 2.6 -1.4 0.1
H 2.9 0.0 1.1
H 0.7 3.3 0.3
H 2.3 2.9 -2.1
H 1.5 4.3 -1.7

22
transition state, 45.8 kcal/mol above the reactant
C -2.3 0.1 1.3
C -1.4 0.0 0.1
C -0.5 -1.1 0.0
C 0.3 -1.4 -1.2
C 1.3 -0.6 -0.4
C 2.3 -1.3 0.5
C 1.3 0.8 -0.5
C 0.5 1.7 -0.5
N 0.3 3.0 -1.0
H -3.1 -0.6 1.3
H -2.7 1.1 1.4
H -1.7 -0.0 2.2
H -1.9 0.2 -0.9
H -0.3 -1.7 0.9
H 0.6 -2.4 -1.3
H -0.0 -0.9 -2.1
H 1.9 -2.3 0.9
H 3.2 -1.6 -0.1
H 2.7 -0.7 1.3
H -0.6 1.1 0.1
H 0.4 3.1 -1.9
H -0.6 3.4 -0.7

22
product, 6.7 kcal/mol relative to the reactant
C -2.0 0.3 1.3
C -1.8 -0.3 -0.1
C -0.6 -1.2 -0.1
C 0.1 -1.4 -1.4
C 0.8 -0.7 -0.2
C 1.9 -1.4 0.5
C 1.0 0.8 -0.4
C 1.2 1.9 -0.5
N 1.5 3.3 -0.6
H -2.2 -0.5 2.0
H -2.9 1.0 1.3
H -1.1 0.9 1.6
H -2.7 -0.8 -0.4
H -0.7 -2.1 0.5
H 0.5 -2.4 -1.6
H -0.1 -0.8 -2.3
H 1.6 -2.5 0.6
H 2.8 -1.3 0.0
H 1.9 -1.0 1.5
H -1.6 0.6 -0.8
H 1.4 3.6 -1.5
H 0.9 3.8 0.1

Changing bonds at start, saddle and product (Å; atoms numbered as listed): C8–H20 1.08, 1.37, 3.13; C2–H20 5.26, 1.36, 1.09; C3–C5 2.51, 1.92, 1.52